Calculated reactions and barriers (gas phase, no zero-point energy; products apart; ±0.6 kcal/mol)

reactant: CN[C:2](C)(C=[CH2:1])[NH:3][CH3:4]
product: CN/[C:2](C)=C\[CH3:1].[NH:3]=[CH2:4]
bonds: broken C2–N3, C4–H5; formed C1–H5
reaction energy: 12.4 kcal/mol
barrier: 44.0 kcal/mol

reactant: C=C[C:1](C)([NH:2]C)[NH:3]C
product: C=C/[C:1](C)=[N:3]/C.C[NH2:2]
bonds: broken C1–N2, N3–H4; formed N2–H4
reaction energy: 10.3 kcal/mol
barrier: 56.5 kcal/mol

reactant: C=[CH:1]C(C)(NC)[NH:2]C
product: C=[C-:1]C(C)(NC)[NH2+:2]C
bonds: broken C1–H3; formed N2–H3
reaction energy: 62.9 kcal/mol
barrier: 67.8 kcal/mol

reactant: C=[CH:1][C:2](C)(NC)[NH:3]C
product: C=[CH2:1].CN/[C:2](C)=[N:3]/C
bonds: broken C1–C2, N3–H4; formed C1–H4
reaction energy: 7.5 kcal/mol
barrier: 71.5 kcal/mol

reactant: C=[CH:1][C:2](C)(NC)[NH:3]C
product: C=[CH2:1].CN/[C:2](C)=[N:3]\C
bonds: broken C1–C2, N3–H4; formed C1–H4
reaction energy: 8.6 kcal/mol
barrier: 73.0 kcal/mol

reactant: C=C[C:1](NC)([CH3:2])[NH:3]C
product: C=C/[C:1](NC)=[N:3]/C.[CH4:2]
bonds: broken C1–C2, N3–H4; formed C2–H4
reaction energy: 6.9 kcal/mol
barrier: 77.9 kcal/mol